[R]c1ccc[nH]1 ([1,5] hydrogen shift): computed barriers against R (electronic energies, gas phase; lowest routes found; ±0.6 kcal/mol)

R = carbamoyl: NC(=O)c1ccc[nH]1 → NC(=O)C1=NCC=C1

barrier relative to R = H, reaction energy (kcal/mol)
hydroxy: -5, 2
dimethylamino: -4, 4
fluoro: -4, 5
amino: -4, 4
trifluoromethoxy: -2, 7
methoxy: -2, 2
chloro: -1, 10
2-thienyl: -1, 12
tert-butyl: -1, 12
bromo: -1, 11
4-aminophenyl: -1, 12
phenyl: -1, 13
acetoxy: -1, 9
isopropyl: -1, 12
ethyl: -1, 12
4-methylphenyl: -1, 13
methyl: -1, 12
cyclopropyl: -1, 11
cyanomethyl: 0, 13
chloromethyl: 0, 14
H: 0, 15
cyclobutyl: 0, 12
fluoromethyl: 0, 14
benzyl: 0, 13
2-furyl: 0, 14
vinyl: 0, 14
mercapto: 0, 12
allyl: 1, 13
trifluoromethyl: 1, 16
carboxymethyl: 1, 14
dimethylphosphino: 1, 15
hydroxymethyl: 1, 12
methylthio: 1, 10
trimethylsilyl: 1, 18
aminomethyl: 1, 13
propynyl: 1, 16
carbamoyl: 1, 16
methoxymethyl: 1, 14
silyl: 1, 18
ethynyl: 1, 17
cyano: 2, 18
methylsulfonyl: 2, 18
difluoromethyl: 2, 15
acetyl: 4, 20
formyl: 4, 21
methoxycarbonyl: 5, 22
carboxy: 5, 22
dihydroxyboryl: 6, 18
(R = H: 49 kcal/mol)